Calculated reactions, lowest barriers found (electronic energies, gas phase; products apart; machine-learned potential)

reactant: NCOC1C=CC=C1Cl
product: NCOC1=C(Cl)C=CC1
barrier: 31 ± 1 kcal/mol
reaction energy: -7 ± 1 kcal/mol

reactant: NCOC1C=CC=C1Cl
product: NCOC1=CC=CC1Cl
barrier: 32 ± 1 kcal/mol
reaction energy: -4 ± 1 kcal/mol

reactant: NCOC1C=CC=C1Cl
product: NCOC1(Cl)C=CC=C1
barrier: 47 ± 1 kcal/mol
reaction energy: 0 ± 1 kcal/mol

reactant: NCOC1C=CC=C1Cl
product: ClC1=CCC=C1.NC=O
barrier: 48 ± 1 kcal/mol
reaction energy: -16 ± 1 kcal/mol

reactant: NCOC1C=CC=C1Cl
product: ClC1=CC=CC1.NC=O
barrier: 50 ± 1 kcal/mol
reaction energy: -16 ± 1 kcal/mol

reactant: CSCC1CC(=O)N1
product: C=CCSC.N=C=O
barrier: 52 ± 1 kcal/mol
reaction energy: 11 ± 1 kcal/mol

reactant: CSCC1CC(=O)N1
product: C=C([O-])/[NH+]=C/CSC
barrier: 54 ± 1 kcal/mol
reaction energy: 36 ± 1 kcal/mol

reactant: CSCC1CC(=O)N1
product: C=C=O.CSCC=N
barrier: 64 ± 1 kcal/mol
reaction energy: 34 ± 1 kcal/mol

reactant: CSCC1CC(=O)N1
product: CSCC1CC(O)=N1
barrier: 65 ± 1 kcal/mol
reaction energy: 17 ± 1 kcal/mol

reactant: CSCC1CC(=O)N1
product: CSCC(N)C=C=O
barrier: 83 ± 1 kcal/mol
reaction energy: 17 ± 1 kcal/mol

reactant: CSCC1CC(=O)N1
product: C=CCC(=O)NSC
barrier: 88 ± 2 kcal/mol
reaction energy: 7 ± 1 kcal/mol

reactant: CSCC1CC(=O)N1
product: CSCC1CN1C=O
barrier: 99 ± 2 kcal/mol
reaction energy: 22 ± 1 kcal/mol